Isomers by computed energy, kJ/mol (gas phase, no zero-point energy; best shapes found; machine-learned potential, ±3 kJ/mol)

isomer,energy
C=CC(C)C(=C=O)CF,0
C=C1C(O)=C(CF)C1C,33
C[C@H]1[C@]2(C)C(=O)[C@]12CF,73
C=C=C(O)/C(=C/C)CF,78
CC1=C(O)[C@@]2(CF)C[C@@H]12,110
CC1=C(O)C(CF)=C1C,166

isomer,energy
CN/C=N/N(C)C,0
CN(C)N(C)C=N,14
CN([C-]=N)[NH+](C)C,251